Isomers, calculated energies in kJ/mol (gas phase, no zero-point energy; best shapes found; ±3 kJ/mol)

C=CC1CCCS1 < C[C@@H]1[C@H]2CC[C@@H]1S2 < C[C@H]1[C@H]2CS[C@@H]1C2 < C/C=C\CCC=S
0, 28, 34, 73

---

CC1=COC(C)(Br)C1 < CC1=CO[C@H](C)[C@@H]1Br < CC(=O)C/C(C)=C\Br < C=C(Br)CC(C)C=O < C[C@]1(Br)C[C@]1(C)C=O
0, 5, 6, 37, 54

---

C=C(C)[SiH](CC)CC=O < C=C1COCC[SiH]1CC < C=C[SiH](CC)C(=C)CO < CC[Si@H]1[C@H]2COC[C@]21C
0, 25, 72, 88

---

C=C1N=C[C@H](C)[C@@H](CC=O)N1 < C=C1N[C@@H]2C[C@@H](O)N1C=C2C < C[C@H]1C=NC2=N[C@@H]1CCOC2 < C[C@@H]1[C@H]2C[C@@H]3CC(=N[C@H]1O3)N2 < CC1=N[C@H]2O[C]C[C@@H](N1)[C@H]2C < C[C@H]1C=NC2=N[C@@H]1C[C@H](O)C2 < C=C1[N-]C=C(C)C(CC=O)[NH2+]1 < C[C@H]1C=N[C@H]2COC=C[C@H]1N2
0, 51, 113, 126, 140, 141, 152, 182